Calculated reaction energies (electronic energies, gas phase; relative to the pair in contact; products in contact; ±1 kcal/mol)

**S=C=NCCc1ccccc1.[CH2-]C#N**
1. N#CC/C([S-])=N\CCc1ccccc1; reaction energy -29 kcal/mol
2. N#CCCCc1ccccc1.N#C[S-]; reaction energy -57 kcal/mol